Easiest reactions found, calculated (gas phase, no zero-point energy; products apart; machine-learned potential)

product, barrier, reaction energy (kcal/mol)

**CON1C=C(P)C1**
C=C(P)/C=N/OC	17.0 ± 0.5	-25.5 ± 0.5  (ring opening)
C=O.PC1C=NC1	32.1 ± 0.5	-24.3 ± 0.5  (loss of formaldehyde)


**CN1OC=C1N=O**
C/N=C(/C=O)N=O	14.7 ± 2.2	-46.1 ± 2.1  (ring opening)
CN1ON=C1C=O	16.6 ± 1.0	-30.3 ± 0.5  ([1,5] shift of a group)


**S=C1CCP2CC1SC=N2**
C=CC(=S)CC/P=N\C=S	44.5 ± 0.7	40.5 ± 0.7
S=C[N+]#P1CC=C([S-])CC1	45.8 ± 2.1	43.5 ± 0.8  (ring opening)
C=CC(=S)C1CP=NCS1	52.1 ± 0.7	32.2 ± 0.7
[S-]C1=CCP2CC1SC=[NH+]2	53.9 ± 0.7	28.5 ± 0.8  (hydrogen shift)
SC1=CCP2CC1SC=N2	58.1 ± 0.7	1.4 ± 0.7  ([1,3] hydrogen shift)
SC1=C2CP(CC1)N=CS2	60.4 ± 0.7	9.8 ± 0.7  ([1,3] hydrogen shift)
S=CNP1C=CC(=S)CC1	78.9 ± 0.7	4.8 ± 0.7
C=NP1CCC(=S)C(=S)C1	131.9 ± 0.9	21.6 ± 0.7